Lowest calculated barriers found (electronic energies, gas phase; products apart; closed-shell steps only)

reaction, barrier, reaction energy (kcal/mol)
CC1N(C)CNC1(C)C -> C=NC(C)(C)C(C)NC | 61.3 ± 0.6 | 14.5 ± 0.6
CC1N(C)CNC1(C)C -> C=CC(C)(C)NCNC | 69.1 ± 0.6 | 18.9 ± 0.6
CC1N(C)CNC1(C)C -> C=C(C)C(C)N(C)CN | 71.2 ± 0.6 | 15.9 ± 0.6
CC1N(C)CNC1(C)C -> C.C[C-]1[NH+]=CN(C)C1C | 89.3 ± 0.6 | 49.0 ± 0.7
CC1N(C)CNC1(C)C -> CCN(C)CN=C(C)C | 107.4 ± 0.6 | 12.4 ± 0.6
CC1NCN1C=C=O -> CC1N=CC(=O)CN1 | 42.7 ± 2.1 | -41.0 ± 0.6
CC1NCN1C=C=O -> C=NC=C=O.CC=N | 52.9 ± 0.6 | 1.5 ± 0.6
CC1NCN1C=C=O -> CC1N2C=C(O)N1C2 | 58.2 ± 0.6 | 19.9 ± 0.6
CC1NCN1C=C=O -> C=NC(C)/N=C\C=O | 61.0 ± 0.6 | -14.7 ± 0.6
CC1NCN1C=C=O -> C#CO.CC1N=CN1 | 62.8 ± 0.6 | 35.6 ± 0.6
CC1NCN1C=C=O -> C=CN(C=C=O)CN | 73.4 ± 0.6 | -9.8 ± 0.6